Easiest reactions found, calculated (electronic energies, gas phase; products apart; closed-shell steps only; machine-learned potential)

C[C@@H](O)[C@@H](O)Cl
→ CC(O)C=O.Cl: reaction energy 55 ± 2 kJ/mol   activation energy 146 ± 2 kJ/mol
→ CC(Cl)C(O)O: reaction energy -11 ± 2 kJ/mol   activation energy 248 ± 2 kJ/mol
→ C=CC(O)Cl.O: reaction energy 82 ± 2 kJ/mol   activation energy 315 ± 2 kJ/mol
→ C/C=C(\O)Cl.O: reaction energy 71 ± 2 kJ/mol   activation energy 337 ± 2 kJ/mol
→ CC(O)C(=O)Cl.[H][H]: reaction energy 91 ± 2 kJ/mol   activation energy 378 ± 2 kJ/mol
→ CC(=O)C(O)Cl.[H][H]: reaction energy 102 ± 2 kJ/mol   activation energy 395 ± 2 kJ/mol

CN(C)CC(O)CO
→ CN(C)C.O=CCO: reaction energy 74 ± 2 kJ/mol   activation energy 254 ± 2 kJ/mol
→ C[NH+](C)C[C-](O)CO: reaction energy 277 ± 2 kJ/mol   activation energy 291 ± 2 kJ/mol
→ CN(C)/C=C\CO.O: reaction energy 66 ± 2 kJ/mol   activation energy 316 ± 2 kJ/mol
→ C=C(O)CN(C)C.O: reaction energy 32 ± 2 kJ/mol   activation energy 333 ± 2 kJ/mol
→ CN(C)/C=C/CO.O: reaction energy 49 ± 2 kJ/mol   activation energy 335 ± 2 kJ/mol
→ CN(C)CC(=O)CO.[H][H]: reaction energy 100 ± 2 kJ/mol   activation energy 389 ± 2 kJ/mol
→ CN1CC(CO)C1.O: reaction energy 70 ± 2 kJ/mol   activation energy 443 ± 9 kJ/mol

C#CCC(O)CO
→ C=C=C.O=CCO: reaction energy 65 ± 1 kJ/mol   activation energy 195 ± 1 kJ/mol
→ C=C1CC(O)CO1: reaction energy -105 ± 1 kJ/mol   activation energy 257 ± 1 kJ/mol
→ C=C=C.O/C=C\O: reaction energy 95 ± 1 kJ/mol   activation energy 265 ± 1 kJ/mol
→ C#C/C=C/CO.O: reaction energy 59 ± 1 kJ/mol   activation energy 289 ± 1 kJ/mol
→ C#CC/C=C/O.O: reaction energy 54 ± 1 kJ/mol   activation energy 324 ± 1 kJ/mol
→ C#CCC(=C)O.O: reaction energy 39 ± 1 kJ/mol   activation energy 332 ± 1 kJ/mol
→ C=C1CC(CO)O1: reaction energy -35 ± 1 kJ/mol   activation energy 332 ± 1 kJ/mol
→ OC1CC=COC1: reaction energy -111 ± 1 kJ/mol   activation energy 344 ± 1 kJ/mol
→ C#CCC=O.CO: reaction energy 85 ± 1 kJ/mol   activation energy 373 ± 1 kJ/mol
→ C#CC.O=CCO: reaction energy 60 ± 1 kJ/mol   activation energy 379 ± 1 kJ/mol
→ C#CCCO.C=O: reaction energy 94 ± 1 kJ/mol   activation energy 452 ± 1 kJ/mol

CC(=O)CC[C@@H](O)[C@H](O)N(C)C
→ CC(=O)CCC(O)C=O.CNC: reaction energy 69 ± 4 kJ/mol   activation energy 169 ± 4 kJ/mol
→ CCC(C)=O.CN(C)C(O)C=O: reaction energy 71 ± 4 kJ/mol   activation energy 391 ± 4 kJ/mol

OCC(O)COc1ccccc1
→ C=C(O)COc1ccccc1.O: reaction energy 40 ± 2 kJ/mol   activation energy 327 ± 2 kJ/mol
→ O=CC(O)COc1ccccc1.[H][H]: reaction energy 109 ± 2 kJ/mol   activation energy 357 ± 2 kJ/mol
→ CO.O=CCOc1ccccc1: reaction energy 89 ± 2 kJ/mol   activation energy 423 ± 2 kJ/mol
→ C=O.OCCOc1ccccc1: reaction energy 93 ± 2 kJ/mol   activation energy 435 ± 2 kJ/mol
→ O=CC(O)CO.c1ccccc1: reaction energy 30 ± 2 kJ/mol   activation energy 452 ± 2 kJ/mol

CC(=O)N[C@@H](O)[C@@H](O)CF
→ C[C@@]1(O)N[C@@H](O)[C@H](CF)O1: reaction energy 52 ± 3 kJ/mol   activation energy 195 ± 3 kJ/mol
→ C/C(O)=N\[C@@H](O)[C@@H](O)CF: reaction energy 63 ± 3 kJ/mol   activation energy 211 ± 3 kJ/mol
→ C/C([O-])=N/[C@@H]([OH2+])[C@@H](O)CF: reaction energy 230 ± 3 kJ/mol   activation energy 235 ± 3 kJ/mol
→ C[C@]1(O)N[C@H]([C@@H](O)CF)O1: reaction energy 122 ± 3 kJ/mol   activation energy 259 ± 3 kJ/mol
→ C=C(O)N[C@@H](O)[C@@H](O)CF: reaction energy 114 ± 3 kJ/mol   activation energy 284 ± 3 kJ/mol
→ CC(=O)N/C(O)=C/CF.O: reaction energy 46 ± 3 kJ/mol   activation energy 349 ± 3 kJ/mol
→ CC(=O)NC(O)C=O.CF: reaction energy 84 ± 3 kJ/mol   activation energy 389 ± 3 kJ/mol
→ CC(=O)NC=O.OCCF: reaction energy 49 ± 3 kJ/mol   activation energy 389 ± 3 kJ/mol

CP(C)[C@@H](O)[C@@H](O)C[N+](=O)[O-]
→ CP(C)(=O)[C@@H](O)[C@@H](O)CN=O: reaction energy -163 ± 3 kJ/mol   activation energy 158 ± 9 kJ/mol

CO[C@@H](O)[C@@H](C)O
→ CC(O)C=O.CO: reaction energy 60 ± 1 kJ/mol   activation energy 188 ± 1 kJ/mol
→ C=CC(O)OC.O: reaction energy 72 ± 1 kJ/mol   activation energy 292 ± 1 kJ/mol
→ C/C(O)=C/O.CO: reaction energy 82 ± 1 kJ/mol   activation energy 297 ± 1 kJ/mol
→ CO/C=C(\C)O.O: reaction energy 83 ± 1 kJ/mol   activation energy 299 ± 1 kJ/mol
→ C/C=C(/O)OC.O: reaction energy 63 ± 1 kJ/mol   activation energy 342 ± 1 kJ/mol